Computed reactions, easiest found (gas phase, no zero-point energy; relative to separate molecules; ±0.03 eV)

**CN1BN1.O[C@@H]1C[C@@H]1SS**
→ C[N+]12N[BH-]1C(O)CC2SS: activation energy 1.03 eV; ΔE -2.17 eV